Calculated barriers (gas phase, electronic energies; relative to separate molecules; closed-shell steps only; machine-learned potential)

C=C(Cl)C(C=N)CC

| product | barrier (kcal/mol) |
|---|---|
| C#N.CC/C=C(/C)Cl | 41.7 ± 0.6 |
| C/C(Cl)=C/C=N.C=C | 56.9 ± 0.6 |
| C=C=C(C=N)CC.Cl | 70.1 ± 0.6 |
| C#CC(C=N)CC.Cl | 73.9 ± 0.6 |
| CC[C@@H]1C=N[C@]1(C)Cl | 91.6 ± 0.6 |
| C#N.C=C(Cl)CCC | 100.0 ± 2.1 |

C=C(F)N(N)S.CNNC#CN

| product | barrier (kcal/mol) |
|---|---|
| CNNC(=C=N)C(C)(F)N(N)S | 26.8 ± 0.8 |
| C=C(F)N(S)NC([C]N)NNC | 41.5 ± 2.3 |

CC(NO)N(C)CN

| product | barrier (kcal/mol) |
|---|---|
| C=N.CNC(C)NO | 49.7 ± 0.6 |
| CC(=N)N(C)CN.O | 63.3 ± 0.6 |
| CNC(O)N(C)CN | 67.9 ± 0.6 |
| C/C=[N+](\C)CN.N[O-] | 93.3 ± 0.6 |

C=C/N=C1\CCC(C)S1

| product | barrier (kcal/mol) |
|---|---|
| C/C=N\C1=CCC(C)S1 | 41.7 ± 0.6 |
| C=C/N=C(/S)C/C=C/C | 78.7 ± 2.1 |

N=NC(=O)F.S=C1CC=NN1

| product | barrier (kcal/mol) |
|---|---|
| N=NC(O)(F)SC1=NN=CC1 | 5.8 ± 0.8 |
| [O-]/C(F)=N\NSC1=[NH+]N=CC1 | 11.6 ± 0.8 |
| O=C(F)NNSC1=NN=CC1 | 12.3 ± 0.8 |
| O=C(F)/N=[NH+]/C1([S-])CC=NN1 | 12.6 ± 0.8 |
| NN(Sc1ccn[nH]1)C(=O)F | 14.0 ± 0.8 |
| NN(SC1=NN=CC1)C(=O)F | 16.4 ± 0.8 |
| N=[NH+]C(=O)F.[S-]C1=NN=CC1 | 36.2 ± 2.1 |

C/C=C(\C)N(C)N(C)CS

| product | barrier (kcal/mol) |
|---|---|
| C/C=C(\C)N(C)[NH+](C)C[S-] | 33.7 ± 0.7 |
| C/N=C\S.CC/C(C)=N\C | 44.1 ± 0.7 |

C=NC=C=C(Cl)C#N

| product | barrier (kcal/mol) |
|---|---|
| N#C/C(Cl)=C1/C=NC1 | 27.5 ± 0.6 |
| N#CC#C/C=N\CCl | 36.2 ± 0.6 |
| N#CC/N=C\C#CCl | 44.7 ± 0.6 |
| C=NC#CC(Cl)=C=N | 74.6 ± 0.6 |

CC(C)(CO)CCCl

| product | barrier (kcal/mol) |
|---|---|
| C=CC(C)(C)CO.Cl | 55.0 ± 0.6 |
| C=C(C)CCCl.CO | 87.5 ± 2.1 |
| C=O.CC(C)CCCl | 93.2 ± 0.6 |
| CC1(C)CC(Cl)C1.O | 97.0 ± 0.6 |
| CC1(C)COC(Cl)C1.[H][H] | 121.4 ± 0.6 |

C=COCC(C)NN

| product | barrier (kcal/mol) |
|---|---|
| C=C(C)NN.CC=O | 54.5 ± 0.6 |
| C[C@@H]1CO[C@@H](C)N1N | 56.2 ± 0.6 |
| C.C=COC/C=N\N | 92.5 ± 2.1 |
| C/C=N\N.C=COC | 104.2 ± 0.6 |

C[C@@H]1NBC(=N)C(C)(C)[C@@H]1C

| product | barrier (kcal/mol) |
|---|---|
| C[C@@H]1NB=C(N)C(C)(C)[C@@H]1C | 84.1 ± 0.8 |
| C[C@@H]1NBN=CC(C)(C)[C@@H]1C | 88.8 ± 2.2 |
| C=CC(C)(C)C(=N)BNCC | 98.9 ± 2.2 |

[N-]=[N+]=N[C@@H]1CCC[C@H]1C(F)(F)F

| product | barrier (kcal/mol) |
|---|---|
| FC(F)(F)C1CCCC=N1.N#N | 39.4 ± 2.2 |
| N#N.N=C1CCCC1C(F)(F)F | 40.9 ± 2.2 |
| FC(F)(F)C1=CCCC1.[N-]=[N+]=N | 44.4 ± 0.8 |
| FC(F)(F)C1C=CCC1.[N-]=[N+]=N | 46.6 ± 0.8 |
| N=N/N=C1\CCCC1C(F)(F)F | 59.6 ± 0.8 |
| FC(F)(F)C1/C=N\N=N/CCC1 | 73.9 ± 0.9 |

CC(=O)C(P)N(C)O

| product | barrier (kcal/mol) |
|---|---|
| CN(O)[C@@H]1P[C@@]1(C)O | 49.6 ± 0.6 |
| C/C(O)=C\P.C=NO | 58.6 ± 0.6 |
| C=NC(P)C(C)=O.O | 60.1 ± 0.6 |
| CC=O.CN(O)C=P | 66.1 ± 0.6 |